Calculated reaction path (electronic energies, gas phase; ±0.6 kcal/mol)

F[B-](F)(F)[NH+]1CC1c1ccncc1 → FB(F)NCC(F)c1ccncc1

Start (Å)
C -0.296 -1.701 -1.041
N 0.507 -0.555 -1.493
C 0.394 -0.851 -0.050
C -0.324 0.138 0.796
C 0.320 1.312 1.176
C -0.366 2.221 1.970
N -1.618 2.036 2.398
C -2.223 0.906 2.031
C -1.625 -0.069 1.239
H 0.138 -2.655 -1.294
H -1.362 -1.592 -1.169
H -0.041 0.244 -1.785
H 1.330 -1.229 0.336
H 1.334 1.516 0.855
H 0.111 3.141 2.282
H -3.235 0.769 2.390
H -2.163 -0.971 0.988
B 1.948 -0.742 -2.245
F 2.658 0.377 -1.903
F 1.658 -0.829 -3.574
F 2.463 -1.898 -1.711

Saddle point (Å), 51.6 kcal/mol above the start
C -0.146 -1.925 -0.664
N -0.044 -1.209 -1.930
C 0.544 -0.981 0.241
C -0.122 0.196 0.783
C 0.597 1.354 1.088
C -0.078 2.415 1.673
N -1.374 2.382 2.002
C -2.047 1.263 1.727
C -1.481 0.158 1.104
H 0.371 -2.876 -0.734
H -1.185 -2.085 -0.383
H -0.718 -0.459 -2.006
H 1.506 -1.234 0.661
H 1.640 1.432 0.824
H 0.443 3.337 1.891
H -3.089 1.249 2.016
H -2.085 -0.718 0.917
B 1.388 -0.802 -2.272
F 1.852 -0.088 -1.038
F 1.445 0.062 -3.318
F 2.191 -1.908 -2.383

Product (Å), 6.4 kcal/mol from the start
C 0.230 -1.722 -0.658
N 0.283 -0.808 -1.774
C 0.706 -1.086 0.642
C -0.074 0.151 0.987
C 0.444 1.423 0.782
C -0.359 2.523 1.066
N -1.610 2.436 1.522
C -2.095 1.207 1.717
C -1.375 0.046 1.469
H 0.871 -2.573 -0.877
H -0.785 -2.092 -0.504
H -0.347 -0.025 -1.729
H 0.624 -1.817 1.448
H 1.451 1.556 0.417
H 0.021 3.524 0.915
H -3.108 1.148 2.092
H -1.827 -0.919 1.655
B 1.208 -0.860 -2.814
F 2.048 -0.772 0.509
F 1.232 0.083 -3.747
F 2.072 -1.858 -2.921

Bond lengths, start to saddle to product (Å; atoms in order): N2–C3 1.48, 2.26, 2.47; B18–F19 1.37, 1.50, 3.43; C3–F19 3.17, 2.04, 1.38


CC(N=C=O)OC=S → C/C=N/C(=O)SC=O ([3,3] sigmatropic shift)

Start (Å)
C 1.377 -0.301 -1.218
C 0.159 -0.003 -0.387
N 0.306 1.258 0.279
C -0.519 2.038 0.708
O -1.166 2.895 1.157
O 0.071 -1.061 0.586
C -1.093 -1.246 1.204
S -2.474 -0.419 1.020
H 2.261 -0.297 -0.587
H 1.273 -1.274 -1.693
H 1.485 0.464 -1.983
H -0.762 -0.020 -0.970
H -0.996 -2.078 1.894

Saddle point (Å), 20.9 kcal/mol above the start
C 1.292 0.413 -1.419
C 0.125 -0.025 -0.603
N -0.806 0.899 -0.349
C -1.877 0.576 0.336
O -2.963 1.015 0.510
O 0.970 -0.461 0.932
C 0.166 -0.870 1.798
S -1.520 -0.961 1.655
H 2.094 -0.317 -1.368
H 1.641 1.382 -1.073
H 0.964 0.511 -2.452
H -0.201 -1.055 -0.747
H 0.592 -1.195 2.748

Product (Å), 6.6 kcal/mol from the start
C 1.172 0.825 -1.630
C 0.000 0.197 -0.971
N -0.657 0.803 -0.067
C -1.740 0.185 0.534
O -2.879 0.240 0.167
O 1.021 -1.237 1.189
C 0.273 -1.145 2.124
S -1.405 -0.561 2.155
H 2.059 0.231 -1.407
H 1.312 1.840 -1.274
H 1.042 0.823 -2.712
H -0.263 -0.815 -1.277
H 0.547 -1.476 3.137

Changing bonds at start, saddle and product (Å; atoms numbered as listed): C2–O6 1.44, 1.81, 2.79; C4–S8 3.16, 2.06, 1.82


COB1C=C1C → C=CC=BOC

Start (Å)
C -0.847 -0.243 2.325
O -1.056 -1.135 1.237
B -0.507 -0.844 0.043
C -0.231 -1.168 -1.365
C 0.270 0.004 -0.893
C 1.072 1.148 -1.390
H -0.156 -0.696 3.033
H -0.439 0.707 1.981
H -1.800 -0.071 2.818
H -0.220 -1.704 -2.303
H 1.954 1.288 -0.765
H 1.390 1.009 -2.422
H 0.489 2.066 -1.323

Saddle point (Å), 67.2 kcal/mol above the start
C -0.737 -0.154 2.233
O -1.233 -0.910 1.137
B -0.668 -0.799 -0.076
C -0.395 -1.046 -1.447
C 0.348 0.062 -0.948
C 1.359 0.951 -1.337
H -0.005 -0.742 2.785
H -0.270 0.770 1.894
H -1.574 0.080 2.884
H -0.285 -1.647 -2.331
H 1.684 1.719 -0.653
H 1.798 0.926 -2.328
H -0.103 1.149 -0.836

Product (Å), 13.7 kcal/mol from the start
C -1.211 -1.037 2.514
O -1.579 -0.825 1.139
B -0.698 -0.540 0.220
C 0.214 -0.241 -0.800
C 0.618 1.094 -1.209
C 1.476 1.368 -2.202
H -0.720 -2.001 2.610
H -0.548 -0.244 2.851
H -2.130 -1.029 3.089
H 0.652 -1.078 -1.336
H 1.728 2.387 -2.453
H 1.934 0.578 -2.782
H 0.185 1.927 -0.666

Bond lengths, start to saddle to product (Å; atoms in order): B3–C5 1.48, 1.59, 2.54; C6–H13 1.09, 1.56, 2.08; C5–H13 2.12, 1.18, 1.08